Loss of carbon monoxide: 10 computed examples (electronic energies, gas phase; products apart; closed-shell steps only)

(barrier, reaction energy; kcal/mol)
- CC1=NCC(=O)C(=O)OC1 → CC1=NCC(=O)OC1.[C-]#[O+]: 44.8 ± 0.7, -9.7 ± 0.7
- CC([SiH3])(S)C=C=O → CC1([SiH3])CS1.[C-]#[O+]: 44.4 ± 0.5, -5.1 ± 0.5
- CS[C@]1(C)C[C@@]1(F)OC=O → CS[C@]1(C)C[C@]1(O)F.[C-]#[O+]: 63.1 ± 0.7, 6.0 ± 0.7
- CN(C=N)C(=O)C=O → CN([C]O)C=N.[C-]#[O+]: 60.5 ± 0.6, 33.8 ± 0.6
- C=C1SC(=O)C1(C)CC → CCC1(C)CC1=S.[C-]#[O+]: 59.2 ± 2.1, 33.9 ± 0.6
- CN(C=N)C(=O)C=O → CN(C=N)C=O.[C-]#[O+]: 63.5 ± 0.6, -3.6 ± 0.6
- C[C@@H](C(=O)C=O)[C@H](C)O → C[C@@H]([C]O)[C@H](C)O.[C-]#[O+]: 66.2 ± 0.4, 54.2 ± 0.4
- CC1=NCC(=O)C(=O)OC1 → C/C(C=O)=N/CC=O.[C-]#[O+]: 64.4 ± 0.7, 15.4 ± 0.7
- O=C(Cl)C(=O)N1CCO1 → O=C(Cl)N1CCO1.[C-]#[O+]: 34.6 ± 0.6, 0.2 ± 0.6
- CSC1[CH-][N+]#CO1 → CSC1C=N1.[C-]#[O+]: 29.8 ± 2.1, -11.9 ± 0.5